Calculated reactions, lowest barriers found (gas phase, electronic energies; reactants and products apart; closed-shell steps only)

BCCCNC.S=C1CCCP1

| product | barrier (kcal/mol) | reaction energy (kcal/mol) |
|---|---|---|
| CNCCCBSC1CCCP1 | -1.1 ± 0.8 | -51.8 ± 0.8 |

* * *

Cc1cp(C)cc1O

| product | barrier (kcal/mol) | reaction energy (kcal/mol) |
|---|---|---|
| CC1=C(O)C=PC1C | 40.0 ± 0.6 | 5.4 ± 0.6 |
| CC1=C(O)C(C)P=C1 | 45.1 ± 0.6 | 4.6 ± 0.6 |
| CC1=CP(C)CC1=O | 61.1 ± 0.6 | -8.9 ± 0.6 |
| CC1=C(O)CP2CC12 | 74.3 ± 2.1 | 8.3 ± 0.6 |
| C=P1=CC(O)=C(C)C1 | 77.1 ± 2.1 | 43.9 ± 0.6 |

* * *

CBOCC1CO1

| product | barrier (kcal/mol) | reaction energy (kcal/mol) |
|---|---|---|
| CB1OCCCO1 | 49.0 ± 0.7 | -69.9 ± 0.5 |
| CBOCCC=O | 61.1 ± 2.1 | -21.8 ± 0.5 |
| CBOCC(C)=O | 61.2 ± 2.1 | -27.4 ± 0.5 |
| CCC1COBO1 | 62.6 ± 0.7 | -59.9 ± 0.5 |
| CBO/C=C\CO | 67.0 ± 0.5 | -11.9 ± 0.5 |
| C=COCOBC | 83.6 ± 0.5 | -7.4 ± 0.5 |
| C=C1CO1.CBO | 84.6 ± 0.5 | 20.4 ± 0.5 |

* * *

C=CC(C)=C1CNC1

| product | barrier (kcal/mol) | reaction energy (kcal/mol) |
|---|---|---|
| CC1=CCC12CNC2 | 46.8 ± 0.6 | 8.1 ± 0.6 |
| C=C1CNCC=C1C | 53.5 ± 2.1 | -26.7 ± 0.6 |

* * *

C/C=C\C(C)N(C)OC

| product | barrier (kcal/mol) | reaction energy (kcal/mol) |
|---|---|---|
| C=NC(C)/C=C\C.CO | 57.4 ± 0.6 | -15.2 ± 0.6 |

* * *

CSC(=O)CN(C)C

| product | barrier (kcal/mol) | reaction energy (kcal/mol) |
|---|---|---|
| CN(C)C=C=O.CS | 65.3 ± 0.6 | 41.8 ± 0.6 |
| COC(=S)CN(C)C | 65.8 ± 0.6 | 15.3 ± 0.6 |
| CSCN(C)C.[C-]#[O+] | 66.9 ± 0.6 | 15.8 ± 0.6 |
| CS/C(O)=C\N(C)C | 70.2 ± 0.6 | 21.9 ± 0.6 |
| C=C(O)SC.C=NC | 71.5 ± 0.6 | 35.2 ± 0.6 |
| CS/C(O)=C/N(C)C | 76.0 ± 0.6 | 16.1 ± 0.6 |
| CSC1(O)CN(C)C1 | 91.8 ± 0.6 | 21.8 ± 0.6 |
| CSCC(=O)N(C)C | 100.0 ± 0.6 | -9.5 ± 0.6 |
| CCSC(=O)CNC | 105.9 ± 0.6 | -4.7 ± 0.6 |
| C=S.CN(C)CC=O | 123.1 ± 0.6 | 41.0 ± 0.6 |

* * *

C=CCSC(C)=O

| product | barrier (kcal/mol) | reaction energy (kcal/mol) |
|---|---|---|
| C=CCOC(C)=S | 45.5 ± 0.5 | 13.1 ± 0.5 |
| CC(=O)CC1CS1 | 51.5 ± 0.5 | 2.5 ± 0.5 |
| CC(=O)CCC=S | 63.0 ± 0.5 | 2.9 ± 0.5 |
| C=C1OCCCS1 | 67.5 ± 0.5 | 10.7 ± 0.5 |
| C=CCSC(=C)O | 70.3 ± 0.5 | 20.6 ± 0.5 |
| C=C[C]SC(C)=O.[H][H] | 99.1 ± 0.5 | 84.6 ± 0.5 |

* * *

O=C(Cc1ccco1)SCOC(F)(F)F

| product | barrier (kcal/mol) | reaction energy (kcal/mol) |
|---|---|---|
| O/C(=C/c1ccco1)SCOC(F)(F)F | 69.1 ± 1.1 | 16.8 ± 1.1 |
| O/C(=C\c1ccco1)SCOC(F)(F)F | 73.8 ± 1.1 | 12.6 ± 1.1 |
| O=C1C[C@@H]2C=C[C@H](O2)[C@H](OC(F)(F)F)S1 | 84.2 ± 1.1 | 50.2 ± 1.1 |
| C=O.FC(F)(F)OC(=S)Cc1ccco1 | 101.7 ± 1.1 | 32.7 ± 1.1 |
| FC(F)(F)OC=S.O=CCc1ccco1 | 112.5 ± 1.1 | 30.0 ± 1.1 |

* * *

CC(=O)SCc1ccco1

| product | barrier (kcal/mol) | reaction energy (kcal/mol) |
|---|---|---|
| C=C1OC=CC1OC(C)=S | 53.6 ± 0.7 | 29.2 ± 0.7 |
| C=C1C=CC(SC(C)=O)O1 | 59.6 ± 0.7 | 14.3 ± 0.7 |
| C=C=O.SCc1ccco1 | 67.9 ± 0.7 | 35.8 ± 0.7 |
| C=C(O)SCc1ccco1 | 71.7 ± 0.7 | 20.9 ± 0.7 |
| C=C1O[C@@H]2C=CO[C@H]2CS1 | 74.6 ± 0.7 | 35.0 ± 0.7 |
| O=C1C[C@@H]2C=C[C@@H](CS1)O2 | 89.0 ± 0.7 | 52.9 ± 0.7 |

* * *

O=CCSC(=O)CC=O

| product | barrier (kcal/mol) | reaction energy (kcal/mol) |
|---|---|---|
| O=C1CC(O)OC=CS1 | 38.3 ± 0.7 | 2.8 ± 0.6 |
| O=C/C=C(\O)SCC=O | 61.0 ± 0.7 | 2.9 ± 0.6 |
| O=CCSC(=O)/C=C/O | 62.8 ± 0.7 | 2.8 ± 0.6 |
| O=CCSC(=O)/C=C\O | 63.6 ± 0.7 | 2.8 ± 0.6 |
| O=CCC(=O)S/C=C/O | 65.7 ± 0.7 | 7.2 ± 0.6 |

* * *

COC(=O)CC(=O)SCCF

| product | barrier (kcal/mol) | reaction energy (kcal/mol) |
|---|---|---|
| C=CF.COC(=O)CC(O)=S | 59.6 ± 0.8 | 27.7 ± 0.8 |
| C=CSC(=O)CC(=O)OC.F | 62.6 ± 0.8 | 13.3 ± 0.8 |
| CO/C(O)=C\C(=O)SCCF | 63.7 ± 0.8 | 20.5 ± 0.8 |
| CO/C(O)=C/C(=O)SCCF | 64.2 ± 0.8 | 7.5 ± 0.8 |
| COC(=O)C=C=O.FCCS | 65.4 ± 0.8 | 28.4 ± 0.8 |
| C=CF.COC(=O)CC(=O)S | 80.2 ± 0.8 | 25.2 ± 0.8 |
| C=O.O=C(C[C]O)SCCF | 107.0 ± 0.8 | 83.9 ± 0.8 |

* * *

CC(=O)SCN(C)C

| product | barrier (kcal/mol) | reaction energy (kcal/mol) |
|---|---|---|
| C=C=O.CN(C)CS | 69.3 ± 0.6 | 33.0 ± 0.6 |
| C=C(O)SCN(C)C | 70.9 ± 0.6 | 19.3 ± 0.6 |
| CC(=O)CN(C)CS | 82.5 ± 0.6 | 5.8 ± 0.6 |
| C=NC.COC(C)=S | 92.0 ± 0.6 | 27.7 ± 0.6 |
| CCN(C)SC(C)=O | 96.7 ± 0.6 | 2.7 ± 0.6 |